Computed barriers and reaction energies (electronic energies, gas phase; reactants and products apart; closed-shell steps only)

CC(C(=O)C(C)(C)[CH:2]=[CH2:1])[NH2:3] → C[C@H]1C(=O)C(C)(C)[C@H:2]([CH3:1])[NH:3]1 (rearrangement): broken N3-H4; formed C1-H4, C2-N3; Ea = 54 ± 1 kcal/mol   reaction energy -17 ± 1 kcal/mol

CC(C)(C(=O)[CH:3](C)N)[CH:2]=[CH2:1] → CC1(C)C(=O)[C:3](C)(N)[CH2:1][CH2:2]1 (rearrangement): broken C3-H4; formed C1-C3, C2-H4; Ea = 60 ± 2 kcal/mol   reaction energy -23 ± 1 kcal/mol

C=CC(C)(C)C(=O)[CH:1]([CH3:2])[NH2:3] → C=CC(C)(C)C(=O)[CH:1]=[CH2:2].[NH3:3] (loss of ammonia): broken C1-N3, C2-H4; formed N3-H4; Ea = 66 ± 1 kcal/mol   reaction energy 15 ± 1 kcal/mol

CC(N)C(=O)C(C)([CH:2]=[CH2:1])[CH3:3] → C[C@H](N)C(=O)[C@@]1(C)[C@@H:2]([CH3:1])[CH2:3]1 (rearrangement): broken C3-H4; formed C1-H4, C2-C3; Ea = 83 ± 2 kcal/mol   reaction energy 2 ± 1 kcal/mol

---

C=C[C:4](C)=[CH2:3].COS(=O)([CH3:1])=[O:2] → C=C[C:4](C)([O:2]S(=O)(OC)=[CH2:1])[CH3:3] (addition): broken C1-H5; formed O2-C4, H5-C3; Ea = 58 ± 1 kcal/mol   reaction energy 36 ± 1 kcal/mol

C=C(C)[CH:3]=[CH2:4].COS(=O)([CH3:1])=[O:2] → C=C(C)[CH:3]([O:2]S(=O)(OC)=[CH2:1])[CH3:4] (addition): broken C1-H5; formed O2-C3, H5-C4; Ea = 59 ± 1 kcal/mol   reaction energy 33 ± 1 kcal/mol

C=C(C)[CH:3]=[CH2:4].COS(=O)([CH3:1])=[O:2] → C=C(C)[CH2:3][CH2:4][O:2]S(=O)(OC)=[CH2:1] (addition): broken C1-H5; formed O2-C4, H5-C3; Ea = 66 ± 1 kcal/mol   reaction energy 36 ± 1 kcal/mol

CC(C=[CH2:4])=[CH2:3].CO[S:1](C)(=O)=[O:2] → CO[S:1]1(C)(=O)[O:2][CH2:4]C=C(C)[CH2:3]1 ([4+2] cycloaddition): formed S1-C3, O2-C4; Ea = 78 ± 1 kcal/mol   reaction energy 34 ± 1 kcal/mol

C=CC(C)=[CH2:3].CO[S:1](C)(=O)=[O:2] → C=C/C(C)=[CH:3]/[S:1](C)(=O)(OC)[OH:2] (addition): broken C3-H4; formed S1-C3, O2-H4; Ea = 82 ± 1 kcal/mol   reaction energy 59 ± 1 kcal/mol

---

CC/C(=[N:1]/C)[O:2]/[N:3]=[CH:4]/N → CCC([NH:1]C)=[O:2].N[C:4]#[N:3] (fragmentation): broken O2-N3, C4-H5; formed N1-H5; Ea = 38 ± 1 kcal/mol   reaction energy -39 ± 1 kcal/mol